Loss of methanol: 10 computed examples (gas phase, electronic energies; products apart; closed-shell steps only; machine-learned potential)

(barrier, reaction energy; kJ/mol)
- COO[C@H]1C[C@H](O)CO1 → CO.O=C1CC(O)CO1: 175 ± 8, -266 ± 2
- C#COC(C)(O)OC → C#COC(C)=O.CO: 186 ± 1, 29 ± 1
- COC(C)(N)CBr → CC(=N)CBr.CO: 231 ± 2, 66 ± 2
- COC(C)(N)CBr → C=C(N)CBr.CO: 264 ± 2, 74 ± 2
- COCCCC(Br)C(F)F → C=CCC(Br)C(F)F.CO: 299 ± 3, 72 ± 3
- COCCC(Br)B(O)O → C=CC(Br)B(O)O.CO: 303 ± 3, 70 ± 3
- COC(=O)CCC(Br)C=O → CO.O=C=CCC(Br)C=O: 326 ± 3, 179 ± 3
- CCC(Br)COCO → CCC(Br)C=O.CO: 330 ± 2, 60 ± 2
- COC(=O)C(Br)CCC(F)F → CO.O=C=C(Br)CCC(F)F: 331 ± 3, 194 ± 3
- COC(=O)C(Br)CCN → CO.NCCC(Br)=C=O: 348 ± 3, 193 ± 3